Isomers by computed energy, kcal/mol (electronic energies, gas phase; best shapes found; ±0.5 kcal/mol)

| isomer | energy |
|---|---|
| CCP(C=O)C(C)O | 0.0 |
| CC=P(O)(C=O)CC | 8.0 |
| CCP1[C@@H](C)O[C@@H]1O | 8.8 |

| isomer | energy |
|---|---|
| C=C/C=C(/OC)OCC | 0.0 |
| C#CC(C)(OC)OCC | 18.8 |
| C=C1CC1(OC)OCC | 25.6 |